Calculated start, saddle point and product (electronic energies, gas phase; machine-learned potential, ±0.7 kcal/mol)

CN(F)C1([SiH3])NCON1O → C/N=C1/NCON1O.F[SiH3]

Reactant (Å):
C -0.968 -2.073 0.817
N -0.973 -1.236 -0.375
F -2.354 -0.829 -0.470
C -0.208 0.023 -0.279
Si -1.294 1.599 -0.114
N 0.555 0.169 -1.526
C 1.884 0.475 -1.079
O 2.040 -0.287 0.135
N 0.824 -0.119 0.814
O 0.877 1.162 1.455
H 0.030 -2.483 0.928
H -1.677 -2.875 0.635
H -1.239 -1.524 1.719
H -2.211 1.628 -1.260
H -0.373 2.740 -0.223
H -2.041 1.638 1.155
H 0.541 -0.737 -1.984
H 2.647 0.150 -1.779
H 1.983 1.534 -0.847
H 1.162 0.931 2.344

Transition state (Å), 22.6 kcal/mol above it:
C -1.041 -2.019 0.781
N -0.861 -1.222 -0.410
F -2.415 -0.396 -0.378
C -0.071 -0.097 -0.311
Si -1.555 1.328 -0.168
N 0.699 0.143 -1.536
C 1.995 0.502 -1.028
O 2.138 -0.261 0.189
N 0.889 -0.127 0.831
O 0.873 1.166 1.434
H -0.108 -2.580 0.876
H -1.870 -2.699 0.620
H -1.181 -1.427 1.681
H -2.567 1.747 -1.157
H -0.506 2.360 -0.392
H -2.006 1.455 1.225
H 0.763 -0.740 -2.030
H 2.801 0.215 -1.695
H 2.033 1.562 -0.784
H 1.194 0.975 2.320

Product (Å), at -80.7 kcal/mol:
C -1.182 -1.483 1.116
N -0.686 -0.620 0.059
F -3.446 -0.242 -0.650
C 0.520 -0.267 0.063
Si -2.644 0.939 -1.359
N 1.135 0.545 -0.876
C 2.543 0.593 -0.561
O 2.738 -0.500 0.345
N 1.529 -0.645 1.051
O 1.454 0.410 2.021
H -0.386 -1.985 1.667
H -1.848 -2.221 0.677
H -1.774 -0.886 1.810
H -3.680 1.752 -2.028
H -1.740 0.417 -2.392
H -1.954 1.780 -0.376
H 0.867 0.375 -1.830
H 3.176 0.422 -1.426
H 2.801 1.527 -0.065
H 1.779 -0.025 2.815

Changing bonds at start, saddle and product (Å; atoms numbered as listed): N2–F3 1.44, 1.76, 2.87; C4–Si5 1.92, 2.06, 3.67; F3–Si5 2.67, 1.94, 1.59